Computed activation energies (electronic energies, gas phase; closed-shell steps only)

# CC(=O)CC(=O)P(C)C
  C=C(O)P(C)C.C=C=O   barrier 234 ± 3 kJ/mol  (loss of ketene)
  C=C1CC(O)(P(C)C)O1   barrier 236 ± 3 kJ/mol
  CC(=O)/C=C(\O)P(C)C   barrier 244 ± 3 kJ/mol  ([1,3] hydrogen shift)
  C/C(O)=C\C(=O)P(C)C   barrier 251 ± 3 kJ/mol  ([1,3] hydrogen shift)
  C/C(O)=C/C(=O)P(C)C   barrier 253 ± 3 kJ/mol  ([1,3] hydrogen shift)
  C=C(O)CC(=O)P(C)C   barrier 295 ± 3 kJ/mol  ([1,3] hydrogen shift)
  CP1CC(C)(O)CC1=O   barrier 311 ± 9 kJ/mol
  C=PC.CC(=O)CC=O   barrier 476 ± 3 kJ/mol